Calculated reactions, lowest barriers found (gas phase, electronic energies; reactants and products apart; machine-learned potential, ±2 kJ/mol)

reaction, barrier, reaction energy (kJ/mol)
CC(C)(C)C1=CC1.F>>CC(C)(C)C1(F)CC1,155,-151
CC(C)(C)C1=CC1.F>>CC(C)(C)[C@H]1C[C@@H]1F,187,-138
CC(C)(C)C1=CC1.F>>CC(C)C.FC1=CC1,411,90